Computed activation energies (electronic energies, gas phase; relative to separate molecules; closed-shell steps only; from a machine-learned potential)

reactant: C=C/N=C/CF.O=c1cno[nH]1
product: C/C=N/C(CF)Oc1cnon1
barrier: 23.7 ± 0.8 kcal/mol

reactant: C=C/N=C/CF.O=c1cno[nH]1
product: C=CN(/C=C/F)C1(O)C=NON1
barrier: 41.5 ± 1.0 kcal/mol

reactant: C=C/N=C/CF.O=c1cno[nH]1
product: C/C=N/C(CF)c1no[nH]c1=O
barrier: 63.9 ± 0.8 kcal/mol

reactant: C=CO/C=N\C.CC12CN1NS2
product: C/N=C\[O+]=C\CNN1CC1(C)[S-]
barrier: 35.0 ± 0.9 kcal/mol

reactant: C=CO/C=N\C.CC12CN1NS2
product: C/N=C\O[C@H](C)N1S[C@]2(C)CN12
barrier: 49.0 ± 0.8 kcal/mol

reactant: CN(CB(O)O)N=O
product: C=[N+](C)N([O-])B(O)O
barrier: 49.0 ± 0.6 kcal/mol

reactant: CN(CB(O)O)N=O
product: CNCB(O)ON=O
barrier: 53.1 ± 0.6 kcal/mol

reactant: CN(CB(O)O)N=O
product: CO/N=N/CB(O)O
barrier: 61.0 ± 0.6 kcal/mol

reactant: CN(CB(O)O)N=O
product: C=NCB(O)O.N=O
barrier: 61.0 ± 0.6 kcal/mol

reactant: CN(CB(O)O)N=O
product: C/N=C\B(O)O.N=O
barrier: 65.7 ± 0.6 kcal/mol

reactant: CN(CB(O)O)N=O
product: CN(C)N=O.O=BO
barrier: 81.9 ± 0.6 kcal/mol

reactant: CN(CB(O)O)N=O
product: CNN=O.OB1CO1
barrier: 88.8 ± 0.6 kcal/mol

reactant: CO[SiH](C)SC
product: C=S.CO[SiH2]C
barrier: 71.8 ± 0.4 kcal/mol

reactant: CO[SiH](C)SC
product: [CH2-][SiH]([OH+]C)SC
barrier: 75.4 ± 0.4 kcal/mol

reactant: CO[SiH](C)SC
product: C=[SiH]OC.CS
barrier: 75.7 ± 0.4 kcal/mol

reactant: CO[SiH](C)SC
product: CO[Si]1(C)CS1.[H][H]
barrier: 75.9 ± 0.4 kcal/mol

reactant: CO[SiH](C)SC
product: C=O.C[SiH2]SC
barrier: 80.6 ± 0.4 kcal/mol

reactant: CO[SiH](C)SC
product: C.CO[Si](C)=S
barrier: 84.8 ± 0.4 kcal/mol

reactant: CO[SiH](C)SC
product: C.CS[Si](C)=O
barrier: 87.8 ± 0.4 kcal/mol

reactant: CO[SiH](C)SC
product: CO[Si](C)(C)S
barrier: 100.8 ± 2.1 kcal/mol